Calculated reactions, lowest barriers found (gas phase, no zero-point energy; products apart; closed-shell steps only; from a machine-learned potential)

**CC(=O)C1COCON1C**
1. C=NOCOC/C=C(\C)O; barrier 53.8 ± 0.7 kcal/mol, ΔE = 15.9 ± 0.7 kcal/mol
2. CNC(COC=O)C(C)=O; barrier 56.5 ± 2.1 kcal/mol, ΔE = -43.0 ± 0.7 kcal/mol
3. C=NC(COCO)C(C)=O; barrier 59.5 ± 0.7 kcal/mol, ΔE = -22.1 ± 0.7 kcal/mol
4. C=N[C@@H]1COCO[C@]1(C)O; barrier 62.0 ± 0.9 kcal/mol, ΔE = -30.7 ± 0.7 kcal/mol
5. C/N=C(/COCO)C(C)=O; barrier 64.4 ± 0.7 kcal/mol, ΔE = -22.6 ± 0.7 kcal/mol
6. C/C(O)=C1/COCON1C; barrier 66.1 ± 0.7 kcal/mol, ΔE = 16.5 ± 0.7 kcal/mol
7. C=C(C(C)=O)N(C)OCO; barrier 73.9 ± 0.7 kcal/mol, ΔE = 6.2 ± 0.7 kcal/mol

* * *

**CC1SN(C)O/C1=C(\N)Cl**
1. C/N=[S+]/C(C)/C([O-])=C(/N)Cl; barrier 14.5 ± 2.1 kcal/mol, ΔE = -6.6 ± 2.1 kcal/mol
2. CC1SN(C)OC1=C=N.Cl; barrier 46.7 ± 0.7 kcal/mol, ΔE = 29.5 ± 0.7 kcal/mol